Computed reactions, easiest found (electronic energies, gas phase; from a machine-learned potential, ±0.7 kcal/mol)

Start: CCC(O)=C=C(F)C#CS
1. CCC(O)=C=C(F)C=C=S; barrier 43 kcal/mol, ΔE = -15 kcal/mol